Lowest calculated barriers found (electronic energies, gas phase; reactants and products apart; closed-shell steps only)

reactant: C[Si](C)(C)/C=C(/OC(F)(F)F)C1CC1
product: CC1C(OC(F)(F)F)=CCC[Si]1(C)C
barrier: 3.34 ± 0.10 eV
reaction energy: -0.96 ± 0.04 eV

---

reactant: C=C(CCl)OC.CCN(O)C=N
product: CCN(C=N)OCC(CCl)OC
barrier: 2.81 ± 0.04 eV
reaction energy: -0.36 ± 0.04 eV

---

reactant: C=CC(C)(ON)SCCCC
product: C/C=C(\C)ON.CCCC=S
barrier: 1.82 ± 0.03 eV
reaction energy: +0.89 ± 0.03 eV

reactant: C=CC(C)(ON)SCCCC
product: C=CC(C)(S)ON.C=CCC
barrier: 3.45 ± 0.03 eV
reaction energy: +1.02 ± 0.03 eV

reactant: C=CC(C)(ON)SCCCC
product: CC[C@H]1CS[C@](C)(ON)[C@@H]1C
barrier: 4.16 ± 0.03 eV
reaction energy: -1.05 ± 0.03 eV

---

reactant: S/C=C(/CCl)C1CC1
product: C=C(C=S)C1CC1.Cl
barrier: 2.15 ± 0.02 eV
reaction energy: +0.60 ± 0.02 eV

reactant: S/C=C(/CCl)C1CC1
product: C/C=C/C(=C\S)CCl
barrier: 2.64 ± 0.09 eV
reaction energy: -0.43 ± 0.02 eV

---

reactant: CC(C)(N)N(O)C(=O)Br
product: Br.CC1(C)NC(=O)N1O
barrier: 1.33 ± 0.03 eV
reaction energy: +0.56 ± 0.03 eV

reactant: CC(C)(N)N(O)C(=O)Br
product: C=C(C)N.O/N=C(\O)Br
barrier: 1.49 ± 0.03 eV
reaction energy: +1.19 ± 0.03 eV

reactant: CC(C)(N)N(O)C(=O)Br
product: C=C(C)N.O/N=C(/O)Br
barrier: 1.53 ± 0.03 eV
reaction energy: +1.27 ± 0.03 eV

---

reactant: NC(=O)/C=C(\F)C1CC1
product: N=C(O)/C=C(\F)C1CC1
barrier: 2.09 ± 0.03 eV
reaction energy: +0.52 ± 0.03 eV

reactant: NC(=O)/C=C(\F)C1CC1
product: N/C(O)=C/[C@@]1(F)[C@H]2C[C@H]21
barrier: 2.70 ± 0.03 eV
reaction energy: +1.69 ± 0.03 eV

reactant: NC(=O)/C=C(\F)C1CC1
product: C=C(F)C1CC1.N=C=O
barrier: 3.21 ± 0.03 eV
reaction energy: +0.74 ± 0.03 eV

---

reactant: CNC=C=C(C)CO
product: C=O.CC#CCNC
barrier: 2.08 ± 0.02 eV
reaction energy: +1.01 ± 0.02 eV

reactant: CNC=C=C(C)CO
product: C=C(C)C#CNC.O
barrier: 3.27 ± 0.03 eV
reaction energy: +0.58 ± 0.02 eV

reactant: CNC=C=C(C)CO
product: C/C(C=N)=C(/C)CO
barrier: 3.36 ± 0.02 eV
reaction energy: -0.90 ± 0.02 eV

reactant: CNC=C=C(C)CO
product: CNC1C=C(C)CO1
barrier: 3.51 ± 0.03 eV
reaction energy: -1.08 ± 0.02 eV

---

reactant: CC#CN=C=NC1(O)CCO1
product: CC#CN=C=NC(=O)CCO
barrier: 1.65 ± 0.03 eV
reaction energy: -0.83 ± 0.03 eV

reactant: CC#CN=C=NC1(O)CCO1
product: CC#C/N=C/N=C(/O)CC=O
barrier: 1.92 ± 0.03 eV
reaction energy: -0.93 ± 0.03 eV

reactant: CC#CN=C=NC1(O)CCO1
product: C=C.CC#CN=C=NC(=O)O
barrier: 2.39 ± 0.03 eV
reaction energy: -0.28 ± 0.03 eV

reactant: CC#CN=C=NC1(O)CCO1
product: CC#CN=C=NC1=CCO1.O
barrier: 3.22 ± 0.03 eV
reaction energy: +1.16 ± 0.03 eV

reactant: CC#CN=C=NC1(O)CCO1
product: C=C=C=N/C=N\C1(O)CCO1
barrier: 3.51 ± 0.03 eV
reaction energy: +0.49 ± 0.03 eV

---

reactant: C=COCCP
product: C=CP.CC=O
barrier: 2.12 ± 0.02 eV
reaction energy: +0.32 ± 0.02 eV

reactant: C=COCCP
product: CC1OCCP1
barrier: 2.33 ± 0.10 eV
reaction energy: -0.87 ± 0.02 eV

reactant: C=COCCP
product: C=C.C=COP
barrier: 2.86 ± 0.02 eV
reaction energy: +0.62 ± 0.02 eV

reactant: C=COCCP
product: C=C.O=CCP
barrier: 2.97 ± 0.02 eV
reaction energy: +0.36 ± 0.02 eV

reactant: C=COCCP
product: C#C.OCCP
barrier: 3.58 ± 0.02 eV
reaction energy: +1.48 ± 0.02 eV

---

reactant: CC(=O)/C=C/C1CC1
product: C/C(O)=C/[C@@H]1[C@@H]2C[C@H]12
barrier: 2.54 ± 0.01 eV
reaction energy: +1.18 ± 0.01 eV

reactant: CC(=O)/C=C/C1CC1
product: C=CC/C=C/C(C)=O
barrier: 2.57 ± 0.09 eV
reaction energy: -0.22 ± 0.01 eV

reactant: CC(=O)/C=C/C1CC1
product: C=C(O)/C=C/C1CC1
barrier: 2.90 ± 0.01 eV
reaction energy: +0.46 ± 0.01 eV

reactant: CC(=O)/C=C/C1CC1
product: CC(O)=C=CC1CC1
barrier: 2.95 ± 0.01 eV
reaction energy: +1.12 ± 0.01 eV

reactant: CC(=O)/C=C/C1CC1
product: C/C(O)=C\C=C1CC1
barrier: 4.07 ± 0.01 eV
reaction energy: +0.81 ± 0.01 eV

---

reactant: N/C=C\C=C/F
product: N=C/C=C\CF
barrier: 1.70 ± 0.02 eV
reaction energy: +0.12 ± 0.02 eV

---

reactant: CP[C@]1(C)CCS[C@H]1S
product: CPC(C)(C=S)CCS
barrier: 1.67 ± 0.03 eV
reaction energy: +0.73 ± 0.03 eV

reactant: CP[C@]1(C)CCS[C@H]1S
product: CP[C@H]1SCC[C@]1(C)S
barrier: 2.95 ± 0.09 eV
reaction energy: -0.08 ± 0.03 eV

reactant: CP[C@]1(C)CCS[C@H]1S
product: CPC(C)CCSC=S
barrier: 3.37 ± 0.03 eV
reaction energy: +0.58 ± 0.03 eV